Ring opening: 10 computed examples (gas phase, electronic energies; closed-shell steps only)

(barrier, reaction energy; kJ/mol)
- N#CO/N=c1\o[nH]oon1F → N#CO/N=C(\ON[O-])[N+](=O)F: 16 ± 3, -114 ± 9
- CC1=C2C(N=O)N2C(=S)O1 → Cc1oc([S-])nc1C=[N+]=O: 59 ± 9, -187 ± 9
- CC1=C2C(N=O)N2C(=S)O1 → C/C([O-])=C1/C(N=O)N1C#[S+]: 76 ± 3, 69 ± 3
- CC(=S)C1(Cl)O/C1=C(\N)F → CC(=S)/C(Cl)=C(/[O-])C(=[NH2+])F: 102 ± 9, -72 ± 3
- C[C@@H](F)C1=C(Cl)[C@H](O)C1 → C=C(/C(Cl)=C/O)C(C)F: 120 ± 3, -44 ± 3
- C=C(C)C1(P)NC(=C=C=O)S1 → C=C(C)/C(P)=[NH+]/C([S-])=C=C=O: 128 ± 9, 35 ± 3
- CCSC1=C(N)OCC(O)=N1 → C=C(O)/N=C(/SCC)C(N)=O: 134 ± 3, -10 ± 3
- OC1CN1C#COCF → [CH2-]/[N+](C#COCF)=C\O: 209 ± 3, 119 ± 3
- FC1=C(Cl)NCO1 → C=[O+][C-](F)C(=N)Cl: 211 ± 2, 175 ± 2
- C#CCC1CC(=O)CN(C)N1 → C#CCC(CC(=C)[O-])/[NH+]=N/C: 262 ± 9, 237 ± 3